Lowest calculated barriers found (gas phase, no zero-point energy; reactants and products apart; closed-shell steps only; from a machine-learned potential, ±2 kJ/mol)

From C=NC(C)C(=O)NN

| product | barrier (kJ/mol) | reaction energy (kJ/mol) |
|---|---|---|
| C=N/C(C)=C(/O)NN | 280 | 72 |
| CC1=NCOC1NN | 284 | 38 |
| C/C=N/C.NN=C=O | 300 | 109 |
| C/C=N\C.NN=C=O | 313 | 124 |

From Br.CC(C)C(C)Br

| product | barrier (kJ/mol) | reaction energy (kJ/mol) |
|---|---|---|
| Br.CC(C)=C(C)Br.[H][H] | 291 | 149 |
| C.CC(C)C(Br)Br | 307 | 19 |
| CBr.CCC(C)Br | 324 | 18 |
| CC(C)C(Br)CBr.[H][H] | 339 | 79 |

From CCC1=C(O)C1C=S

| product | barrier (kJ/mol) | reaction energy (kJ/mol) |
|---|---|---|
| CCC1=CC(S)C1=O | 75 | -149 |
| CCC(=C=[OH+])/C=C/[S-] | 92 | 39 |
| C/C=C1\[C@@H]2[C@H](S)[C@]12O | 203 | 35 |
| CCC(=C=O)CC=S | 239 | -137 |